Hydrogen transfer between molecules: 10 computed examples (gas phase, electronic energies; relative to separate molecules; products in contact; closed-shell steps only; machine-learned potential)

(barrier, reaction energy; kcal/mol)
CP(C)C1CS1.O=[O+][O-]>>CP(C)C1=[S+]C1.[O-]OO  17 ± 2  10 ± 2
C=NC=C=NN.CCn1nco[pH]o1>>C=N/C=C/N=[NH2+].CCn1nco[p-]o1  20 ± 1  5 ± 2
O=[O+][O-].SC1CS1>>SC1=[S+]C1.[O-]OO  21 ± 2  13 ± 2
C=CC1CS1.O=[O+][O-]>>C=CC1=[S+]C1.[O-]OO  21 ± 2  8 ± 2
C#CC1CS1.O=[O+][O-]>>C#CC1C=[S+]1.[O-]OO  23 ± 2  18 ± 2
C#CCC1CS1.O=[O+][O-]>>C#CCC1=[S+]C1.[O-]OO  23 ± 2  18 ± 2
O=[O+][O-].c1ccc(C2CS2)cc1>>C1=[S+]C1c1ccccc1.[O-]OO  24 ± 2  17 ± 2
O=[O+][O-].[SiH3]C1CS1>>[O-]OO.[SiH3]C1C=[S+]1  26 ± 2  18 ± 2
C/C=C/N(C)P.C=C=NCF>>C/C=C/[N+](C)=P.C=C[N-]CF  36 ± 2  24 ± 2
C1CS1.Cl>>C1C[SH+]1.[Cl-]  65 ± 1  26 ± 1